Lowest calculated barriers found (gas phase, no zero-point energy; products apart; closed-shell steps only; machine-learned potential)

# c1ccc(-c2cc(C3CC3)on2)cc1
  C=CCc1cc(-c2ccccc2)no1   energy change -0.23 ± 0.04 eV   barrier 2.73 ± 0.10 eV
# C#Cc1cc(OC(C)=O)no1
  C#Cc1cc(=O)[nH]o1.C=C=O   energy change 1.57 ± 0.03 eV   barrier 2.17 ± 0.03 eV
  C#Cc1cc(OC(=C)O)no1   energy change 1.07 ± 0.03 eV   barrier 3.33 ± 0.03 eV
  C#Cc1cc(OC)no1.[C-]#[O+]   energy change 0.86 ± 0.03 eV   barrier 4.29 ± 0.03 eV
# O=Cc1cc(CF)no1
  O=CC(=O)/C=C1\NC1F   energy change 0.71 ± 0.03 eV   barrier 3.08 ± 0.03 eV
  FCc1ccon1.[C-]#[O+]   energy change 0.01 ± 0.03 eV   barrier 3.74 ± 0.03 eV
  O=c1ccc(CF)no1   energy change -0.09 ± 0.03 eV   barrier 4.03 ± 0.03 eV
# CP(C)c1cc(S(C)(=O)=O)no1
  C=S(=O)(O)c1cc(P(C)C)on1   energy change 2.00 ± 0.04 eV   barrier 2.79 ± 0.04 eV
# COc1cc(B(O)O)no1
  COC(=O)C=C=NB(O)O   energy change -1.66 ± 0.03 eV   barrier 1.48 ± 0.09 eV
  CO/N=C(\C=C=O)B(O)O   energy change 0.58 ± 0.03 eV   barrier 3.10 ± 0.03 eV
# C#CCc1cc(N)no1
  C#CCc1cc(=N)[nH]o1   energy change 0.84 ± 0.03 eV   barrier 2.79 ± 0.03 eV
  NC1=NOC2=CC=CC21   energy change -0.12 ± 0.03 eV   barrier 3.02 ± 0.03 eV
  Nc1cc(C2C=C2)on1   energy change 0.78 ± 0.03 eV   barrier 3.22 ± 0.03 eV
# CP(C)c1cc(-c2ccc(N)cc2)on1
  CP(C)c1cc(C2=CCC(=N)C=C2)on1   energy change 1.23 ± 0.05 eV   barrier 3.55 ± 0.05 eV
# Oc1ccno1
  N=C=CC(=O)O   energy change -0.92 ± 0.02 eV   barrier 2.09 ± 0.09 eV
  O=C=C/C=N\O   energy change 0.82 ± 0.02 eV   barrier 2.68 ± 0.02 eV
  O=C1CC=NO1   energy change -0.16 ± 0.02 eV   barrier 3.01 ± 0.02 eV